[1,5] hydrogen shift, calculated barrier and reaction energy (electronic energies, gas phase; closed-shell steps only; machine-learned potential)

barrier, reaction energy in kcal/mol
OC\C=C/C=C/C=C/Cl → O/C=C/C=C\C/C=C/Cl: 39 ± 1, 1 ± 1
C1=CC2CC1=CN2 → C1=NC2CC=C1C2: 49 ± 1, -7 ± 1
C=NC1=C(Br)C1 → C/N=C1C=C\1Br: 59 ± 1, -1 ± 1
CC(=O)N\C=C/C=C/C=C\CF → CC(=O)N/C=C\C/C=C\C=C\F: 39 ± 1, 4 ± 1
C=C/C=C\C=C/N → C=CC/C=C\C=N: 35 ± 1, 6 ± 1
CC1CN=C(C#CCF)N1 → CC1C[N-]C(=C=C=CF)[NH2+]1: 69 ± 1, 55 ± 1
C=C/C=C/C=C\S → C=CC/C=C\C=S: 29 ± 1, 5 ± 1
COC1(C)CNC1=C=S → C=[O+]C1(C)CN/C1=C\[S-]: 40 ± 2, 25 ± 2
N=C(S)/C=C\N → N=C/C=C(\N)S: 34 ± 1, 3 ± 1
CC#C\C=C/C=C\C=C/N → CC#C/C=C\C/C=C\C=N: 36 ± 1, 5 ± 1